Isomers, calculated energies in kcal/mol (electronic energies, gas phase; best shapes found; ±0.6 kcal/mol)

| isomer | energy |
|---|---|
| C[C@@H]1CN(C=S)[C@H]1C=O | 0 |
| O=C[C@H]1[C@@H]2C[C@H](S)N1C2 | 16 |
| O=CC1C2CC([S-])[NH+]1C2 | 31 |